Loss of ethane, calculated barrier and reaction energy (gas phase, electronic energies; products apart; closed-shell steps only)

barrier, reaction energy in kcal/mol
CCC(C)/C=C\O>>C/C=C/C=O.CC  64.8 ± 0.3  11.0 ± 0.3
CCC(C)/C=C\O>>C/C=C\C=O.CC  66.9 ± 0.3  13.6 ± 0.3
CC[SiH](N)OC>>CC.CO[SiH]=N  77.6 ± 0.4  48.4 ± 0.4
CCOC1(CC)CCC2=C1C2>>CC.CCOC1=C2C=C2CC1  77.8 ± 2.0  34.4 ± 0.4
CCC[C@H](CBr)[C@H](P)CC>>CC.CCCC(C=P)CBr  87.7 ± 0.7  19.6 ± 0.7
CCC(O)OCC[SiH2]C>>CC.C[SiH2]CCOC=O  87.8 ± 0.6  1.1 ± 0.6
CC[C@H](O)[C@H](C)SN>>CC.CC(C=O)SN  88.3 ± 0.6  14.2 ± 0.6
CC[C@](C)(O)[C@](C)(O)[C@H](C)N>>CC.CC(=O)[C@](C)(O)[C@H](C)N  90.0 ± 0.8  7.0 ± 0.8
CC[C@H](O)[C@@](C)(C=O)SC>>CC.CSC(C)(C=O)C=O  93.5 ± 0.7  19.1 ± 0.7
CCC(O)(C#CO)NBr>>CC.OC#C/C(O)=N\Br  95.7 ± 0.6  8.6 ± 0.6
CCC(C)(O)C(=O)C=N>>CC.CC(=O)C(=O)C=N  97.0 ± 0.6  16.1 ± 0.6
CCNC(N)(F)CC>>CC.CC/N=C(\N)F  101.2 ± 0.6  15.1 ± 0.6